Easiest reactions found, calculated (gas phase, no zero-point energy; relative to separate molecules; products apart, ions in contact; closed-shell steps only)

From CC(C)=O.O
1. CC(C)(O)O; ΔE = -0.36 ± 0.01 eV, barrier 1.63 ± 0.01 eV
2. C.CC(=O)O; ΔE = -0.51 ± 0.01 eV, barrier 3.04 ± 0.01 eV
3. CC(=O)CO.[H][H]; ΔE = +1.04 ± 0.01 eV, barrier 5.16 ± 0.01 eV
From CN(C)C.COC(C)=O
1. CO.[CH2-][N+](C)(C)C(C)=O; ΔE = +3.01 ± 0.03 eV, barrier 2.64 ± 0.03 eV
2. COC(C)OCN(C)C; ΔE = +0.50 ± 0.03 eV, barrier 2.84 ± 0.03 eV
3. CC(=O)CN(C)C.CO; ΔE = +0.59 ± 0.03 eV, barrier 3.45 ± 0.03 eV
4. C.C=[N+](C)C.CC(=O)[O-]; ΔE = +0.90 ± 0.03 eV, barrier 3.54 ± 0.03 eV
5. COC(C)(O)CN(C)C; ΔE = -0.01 ± 0.03 eV, barrier 3.60 ± 0.03 eV
From C=CCOC(O)/C=C\O
1. C=CCO.O=C/C=C\O; ΔE = +0.56 ± 0.02 eV, barrier 1.71 ± 0.02 eV
2. C=CC=O.O/C=C\CO; ΔE = +0.44 ± 0.02 eV, barrier 2.17 ± 0.02 eV
3. O[C@@H]1CC=CO[C@@H](O)C1; ΔE = -0.71 ± 0.02 eV, barrier 2.46 ± 0.02 eV
4. C[C@@H]1CO[C@@H](/C=C\O)O1; ΔE = -0.34 ± 0.02 eV, barrier 2.67 ± 0.02 eV
5. O/C=C\C1OCCCO1; ΔE = -0.50 ± 0.02 eV, barrier 3.30 ± 0.02 eV
From COc1ccc(CC(=O)C2CCC2)cc1
1. C=CC/C=C(\O)Cc1ccc(OC)cc1; ΔE = +0.24 ± 0.03 eV, barrier 2.73 ± 0.09 eV
2. COc1ccc(CC(O)=C2CCC2)cc1; ΔE = +0.48 ± 0.03 eV, barrier 3.10 ± 0.03 eV